Isomers by computed energy, kJ/mol (gas phase, no zero-point energy; best shapes found; machine-learned potential, ±2 kJ/mol)

isomer,energy
O=C=Cc1nnco1,0
O=C=C=C=N/N=C\O,143
O=C=C=C1N=NCO1,144
[O-]C#Cc1n[nH+]co1,148
O=C1C#CN=NCO1,330

---

isomer,energy
C1CCO[SiH2]CC1,0
O=CCCCC[SiH3],157
[SiH3]C1CCCCO1,163
CCCCC(=O)[SiH3],167
OCCC/C=C/[SiH3],198
C=CCCC(O)[SiH3],219
[SiH2-]C1CCCC[OH+]1,436